Isomers, calculated energies in kcal/mol (electronic energies, gas phase; best shapes found; ±0.5 kcal/mol)

isomer,energy
C=C(CCl)OC(F)(F)F,0.0
FC(F)(F)O/C=C/CCl,0.3
FC(F)(F)OC/C=C/Cl,1.0
FC(F)(F)O[C@@H]1C[C@H]1Cl,8.9

---

isomer,energy
NC(=O)C1CC1=O,0.0
NC(=O)C1=C(O)C1,19.9
N/C(O)=C1\CC1=O,23.0
N=C(O)C1=C(O)C1,31.2

---

isomer,energy
N=C1CCCN1,0.0
N#CCCCN,5.3
N=C=CCCN,33.1
NC1CC[C]N1,41.6
N=C1CC1CN,45.1
NCCC1C=N1,51.1
[C]1CCCNN1,66.2

---

isomer,energy
C[C@@H]1C[C@H](O)C[C@@H]1N,0.0
CC(C)C(=N)CCO,5.0
CC(C)C(N)CC=O,5.9
CC(C)C(N)/C=C/O,14.2
CC(C)[C@@H]1C[C@@H](O)N1,15.5
C[C-](C)C([NH3+])CC=O,82.4